Calculated reaction energies (electronic energies, gas phase; relative to separate molecules; products apart, ions in contact; closed-shell steps only; machine-learned potential)

reaction, reaction energy (kJ/mol)
Cl.NCBr>>Br.NCCl  10 ± 1
Cl.NCBr>>ClCBr.N  24 ± 1
C=CC(P)C#N.NC1=NC1Cl>>C=C[C@@H](P)C(=N)N1C(=N)[C@@H]1Cl  4 ± 3
C=CC(P)C#N.NC1=NC1Cl>>N#C/C(P)=C\CN1[C@@H](N)[C@@H]1Cl  -69 ± 3
C=CC(P)C#N.NC1=NC1Cl>>C[C@@H]([C@H](P)C#N)[C@]1(N)N=C1Cl  -83 ± 3
C=CC(P)C#N.NC1=NC1Cl>>N#CC(P)CCN1C(N)=C1Cl  86 ± 3
C=CC(P)C#N.NC1=NC1Cl>>C=C[C@@H](P)/C=N/[C@]1(N)N=C1Cl  16 ± 3
C/N=C\C1=CC1.F[C@@H]1N[C@H]2C[C@@H]12>>C[N-]/C=C1/C[C@H]1C[C@@H]1C=[NH+][C@H]1F  6 ± 9
COC(=O)CBr>>CO/C(O)=C\Br  119 ± 2
COC(=O)CBr>>CO/C(O)=C/Br  105 ± 2
COC(=O)CBr>>CO.O=C=CBr  190 ± 2
COC(=O)CBr>>COC1(Br)CO1  167 ± 2
COC(=O)CBr>>COCC(=O)Br  58 ± 2
COC(=O)CBr>>C=[O+]C(C)=O.[Br-]  310 ± 9
COC(=O)CBr>>OC1(CBr)CO1  109 ± 2
COC(=O)CBr>>C=C=O.COBr  289 ± 2
COC(=O)CBr>>C=O.O[C]CBr  333 ± 2
CN[C@@H](C)[C@H](C)CS>>C.C/N=C/C(C)CS  42 ± 2
CN[C@@H](C)[C@H](C)CS>>C/C=N/C.CCCS  58 ± 2
F.O=C(O)CCBr>>OC(O)(F)CCBr  -1 ± 2
F.O=C(O)CCBr>>O.O=C(F)CCBr  27 ± 2
F.O=C(O)CCBr>>Br.O=C(O)CCF  35 ± 2